[1,5] shift of a group, calculated (gas phase, no zero-point energy; closed-shell steps only)

(reaction energy, barrier; kcal/mol)
- COC/N=C/C=C/CC(C)=O → C=C/C=C\N(COC)C(C)=O: -6.9 ± 0.8, 66.5 ± 0.8
- CCCOC#CC(C)=O → CCCOC(C)=C=C=O: -17.2 ± 0.4, 61.8 ± 2.1
- C=C/C=N\C(N)=O → NC/C=C\N=C=O: 6.4 ± 0.5, 40.8 ± 0.5
- CC(=O)O/C=C\C=N\S → CC(=O)N(S)/C=C\C=O: 3.9 ± 0.7, 21.2 ± 0.6
- C=C/C=N\C(=O)OC → COC/C=C\N=C=O: 6.1 ± 0.6, 44.9 ± 0.6
- N=C/C=C\CCl → C=C/C=C\NCl: 27.6 ± 0.4, 65.6 ± 2.0